Computed reactions, easiest found (gas phase, no zero-point energy; reactants and products apart; closed-shell steps only)

reaction, reaction energy, barrier (eV)
CN1CCOC1(O)Br>>CNCCOC(=O)Br  0.09 ± 0.02  1.70 ± 0.03
CN1CCOC1(O)Br>>CN(CCO)C(=O)Br  -0.21 ± 0.02  2.12 ± 0.02
C=C1OCN(N)C1C>>C=NN.CC1CC1=O  1.61 ± 0.02  2.54 ± 0.02
C=C1OCN(N)C1C>>C=C1OCN=C1C.N  -0.94 ± 0.02  2.86 ± 0.02
C=C1OCN(N)C1C>>C=NC(C)C(=O)CN  -0.91 ± 0.02  3.23 ± 0.09
C=C1OCN(N)C1C>>C=C1O[CH-]N([NH3+])C1C  3.68 ± 0.03  3.81 ± 0.03
CS.CSC(=O)C[SiH3]>>CSC(O)(C[SiH3])SC  0.00 ± 0.02  1.75 ± 0.02
CS.CSC(=O)C[SiH3]>>CS.O=C(C[SiH3])CS  0.34 ± 0.02  3.06 ± 0.03
CS.CSC(=O)C[SiH3]>>CSC(=O)SC.C[SiH3]  -0.20 ± 0.02  3.15 ± 0.02
CS.CSC(=O)C[SiH3]>>CSC(O)(C[SiH3])CS  -0.10 ± 0.02  3.41 ± 0.02
CS.CSC(=O)C[SiH3]>>CSOC(C[SiH3])SC  0.68 ± 0.02  3.52 ± 0.09
CS.CSC(=O)C[SiH3]>>C.CSC(=O)C[SiH2]S  -1.29 ± 0.02  3.56 ± 0.09
CCC(C)/C(C)=N/C(N)=S>>C=C(/N=C(/N)S)C(C)CC  0.59 ± 0.03  1.29 ± 0.03
CCC(C)/C(C)=N/C(N)=S>>CCC(C)/C(C)=N/C(=N)S  0.58 ± 0.03  1.77 ± 0.03
CCC(C)/C(C)=N/C(N)=S>>C[C@@H]1[C@@H](C)C1(C)/N=C(/N)S  0.93 ± 0.03  1.88 ± 0.03
CCC(C)/C(C)=N/C(N)=S>>C=C(/N=C(\[NH3+])[S-])C(C)CC  1.54 ± 0.03  2.28 ± 0.03